Calculated reaction energies (gas phase, electronic energies; reactants and products apart; closed-shell steps only; from a machine-learned potential, ±0.5 kcal/mol)

product, reaction energy (kcal/mol)

C[C@@]1(O)C[C@](C)(O)C1
C=C(C)CC(C)=O.O	0  (loss of water)
CC(=O)CC(C)(C)O	-18
C=C1CC(C)(O)C1.O	+19  (loss of water)
C.CC1(O)CC(=O)C1	+10  (loss of methane)
NCCP.NSN1C=CC1
NCCPC1CCN1SN	-33  (addition)
Cl[Si@H]1[C@H]2CN21.NC1CPSC1
NC(C[S-])CP[N+]12CC1[SiH]2Cl	+28
N[C@@]1([Si@H](Cl)N2CC2)CPSC1	-48